[1,3] hydrogen shift, calculated (gas phase, electronic energies; closed-shell steps only; from a machine-learned potential)

(reaction energy, barrier; kJ/mol)
CNC(=O)C(=N)BP | C/N=C(/O)C(=N)BP | 77 ± 2 | 210 ± 2
CCNC(=O)CN=N | CCN/C(O)=C\N=N | 66 ± 2 | 263 ± 2
C=CC(N)OC(=O)CS(C)(=O)=O | C=CC(N)OC(=O)CS(=C)(=O)O | 200 ± 4 | 269 ± 4
C=C(N)/C=C/C(C)C | C=C([NH3+])/[C-]=C/C(C)C | 316 ± 2 | 335 ± 2
C=CCOC(=O)CC=O | C=CCOC(=O)/C=C\O | -19 ± 2 | 262 ± 2
O=C1COCC=C1Cl | OC1=COCC=C1Cl | 51 ± 2 | 309 ± 2
CN(P)/C(CF)=C(/O)CCl | CN(P)C(CF)C(=O)CCl | -16 ± 3 | 293 ± 3
CC(=O)CCC#[N+][B-](F)(F)F | C/C(O)=C/CC#[N+][B-](F)(F)F | 52 ± 3 | 293 ± 3
C=CC(O)OC(=O)CC(=C)C | C=CC(O)O/C(O)=C/C(=C)C | 96 ± 2 | 332 ± 2